Calculated reactions, lowest barriers found (electronic energies, gas phase; products apart; ±1 kcal/mol)

Reactions of NC(O)/C=C/C(=O)c1ccc(Cl)cc1
- N=C/C=C/C(=O)c1ccc(Cl)cc1.O: barrier 54.0 kcal/mol; ΔE +10.6 kcal/mol
- C=CC(=O)c1ccc(Cl)cc1.NC=O: barrier 74.2 kcal/mol; ΔE +1.5 kcal/mol
- C=CC(=O)c1ccc(Cl)cc1.N=CO: barrier 97.5 kcal/mol; ΔE +12.3 kcal/mol